Computed activation energies (gas phase, electronic energies; closed-shell steps only)

Start: C[C@@]12CN[C@]1(C)PN[C@@H]2N
1. C[C@@]1(CN)CN[C@]1(C)P=N; activation energy 290 ± 3 kJ/mol
2. C[C@H]1CN[C@]1(C)PNC=N; activation energy 363 ± 9 kJ/mol
3. C[C@H]1CN[C@]1(C)P/N=C/N; activation energy 427 ± 3 kJ/mol

* * *

Start: C=C=CC1=NCC(CO)=C1
1. C=C=CC1=CC(CO)C=N1; activation energy 136 ± 3 kJ/mol
2. C=C=CC1=NCC=C1.C=O; activation energy 388 ± 3 kJ/mol

* * *

Start: NC(=O)C1=CCN1N
1. C=C/C(=N/N)C(N)=O; activation energy 88 ± 2 kJ/mol
2. N=C(O)C1=CCN1N; activation energy 206 ± 2 kJ/mol
3. N.NC(=O)C1=NC=C1; activation energy 266 ± 9 kJ/mol
4. N=[N+]1CC/C1=C(/N)[O-]; activation energy 281 ± 2 kJ/mol
5. N/C(O)=C1\C=CN1N; activation energy 304 ± 2 kJ/mol

* * *

Start: COC#CC(C)O
1. CC=C=C(O)OC; activation energy 237 ± 1 kJ/mol
2. C=CC#COC.O; activation energy 288 ± 1 kJ/mol
3. C#COC.CC=O; activation energy 324 ± 1 kJ/mol
4. CO/C=C1/OC1C; activation energy 337 ± 1 kJ/mol